Lowest calculated barriers found (gas phase, no zero-point energy; relative to separate molecules; products apart, ions in contact; closed-shell steps only; from a machine-learned potential)

reaction, barrier, reaction energy (kcal/mol)
C/C(=N\P)C1CC1>>CC(N=P)C1CC1,61.4 ± 0.5,+10.1 ± 0.5
C=C(Cl)[C@@]1(C)C[C@]12CN2>>C/C(Cl)=C(C)\C=C1/CN1,60.4 ± 2.1,-9.3 ± 0.6
C=C(Cl)[C@@]1(C)C[C@]12CN2>>C=N[C@H]1C[C@]1(C)C(=C)Cl,71.0 ± 0.6,-17.3 ± 0.7
C=C(Cl)[C@@]1(C)C[C@]12CN2>>C=C(Cl)C(C)(C)C1=NC1,82.8 ± 0.6,-9.2 ± 0.6
C=C(Cl)[C@@]1(C)C[C@]12CN2>>C=C(Cl)C(C)CC1=CN1,88.3 ± 2.1,+24.4 ± 0.6
C=C(Cl)[C@@]1(C)C[C@]12CN2>>C=C(Cl)C1(C)C=C1CN,96.7 ± 0.7,+5.1 ± 0.6
C#C/C(CC)=C(/F)CC>>C=C=C(CC)/C(F)=C\C,55.3 ± 0.6,+2.3 ± 0.6
C#C/C(CC)=C(/F)CC>>C=C=C(CC)C1(F)CC1,66.4 ± 2.1,+12.0 ± 0.6
C#C/C(CC)=C(/F)CC>>C#CC(=C=CC)CC.F,79.1 ± 0.6,+28.1 ± 0.7
C#C/C(CC)=C(/F)CC>>C=C1CCC(F)=C1CC,83.1 ± 0.6,-30.4 ± 0.6
CC(O)=[N+](C)C>>CC(=O)[NH+](C)C,52.6 ± 0.4,+11.7 ± 0.4
CC(O)=[N+](C)C>>C/N=C(\C)[OH+]C,78.6 ± 0.4,+47.4 ± 0.4
CC(O)=[N+](C)C>>C=C=[N+](C)C.O,84.1 ± 0.5,+38.1 ± 0.4
N=N[C@@H]1OCC[C@H](O)O1>>N#N.[CH]OCCC(O)O,45.1 ± 0.7,+12.2 ± 0.6
N=N[C@@H]1OCC[C@H](O)O1>>N=NC(O)OCCC=O,50.6 ± 0.6,+5.2 ± 0.6
N=N[C@@H]1OCC[C@H](O)O1>>N/N=C\OC(O)CC=O,52.0 ± 0.7,-5.0 ± 0.6
N=N[C@@H]1OCC[C@H](O)O1>>N=NC(O)OC/C=C/O,71.5 ± 0.6,+14.5 ± 0.6
N=N[C@@H]1OCC[C@H](O)O1>>N=NC1OC=CCO1.O,76.1 ± 0.6,+17.8 ± 0.6
C=N[C@@](S)(CF)[C@](C)(N)C=N>>C=N[C@]1(CF)S[C@H](N)[C@@]1(C)N,45.5 ± 0.8,-6.9 ± 0.8
C=N[C@@](S)(CF)[C@](C)(N)C=N>>C/N=C(\S)CF.CC(=N)C=N,46.3 ± 0.8,+9.1 ± 0.8
C=N[C@@](S)(CF)[C@](C)(N)C=N>>C[C@]1(C=N)NCN[C@@]1(S)CF,55.5 ± 0.8,-10.5 ± 0.8
C=N[C@@](S)(CF)[C@](C)(N)C=N>>C=NC(=S)CF.CC(N)C=N,70.0 ± 0.9,+18.7 ± 0.8
CC/C(=C(\CO)NC)C(C)Cl>>C/C=C(CC)\C(CO)=[NH+]\C.[Cl-],15.1 ± 0.8,+5.0 ± 0.8
CC/C(=C(\CO)NC)C(C)Cl>>C=O.CC/C(=C/NC)C(C)Cl,98.3 ± 0.8,+17.5 ± 0.8
CC/C(=C(\CO)NC)C(C)Cl>>CCC(=C=NC)C(C)Cl.CO,116.2 ± 0.8,+25.7 ± 0.8
CC/C(=C(\CO)NC)C(C)Cl>>CC=C=C(CO)NC.CCCl,124.1 ± 0.8,+33.8 ± 0.8
CO[C@@]12C[C@@H]1SO2>>COC(=O)CC=S,18.2 ± 0.5,-61.3 ± 0.5
CO[C@@]12C[C@@H]1SO2>>C=C/C(OC)=[O+]\[S-],40.4 ± 0.5,-10.5 ± 0.5
CO[C@@]12C[C@@H]1SO2>>COC1(C=S)CO1,46.1 ± 2.1,-18.9 ± 0.5
C#CCC=C(C)C>>C=C(C)C1CC1=C,50.8 ± 0.3,+4.0 ± 0.3
C#CCC=C(C)C>>C#CC[C@@H]1C[C@H]1C,75.8 ± 0.3,+7.3 ± 0.3
C#CCC=C(C)C>>C=C1CC=C(C)C1,79.5 ± 0.3,-31.1 ± 0.3
C#CCC=C(C)C>>C#C.C=CC(=C)C,87.4 ± 0.3,+24.2 ± 0.3
N/C(F)=N\C(=O)Cl>>N=C(F)/N=C(\O)Cl,12.3 ± 0.5,+11.4 ± 0.5
COCC(C)(C#N)OC>>C=O.COCC(C)=C=N,61.5 ± 0.6,+34.7 ± 0.6
COCC(C)(C#N)OC>>C=C(C#N)COC.CO,69.7 ± 0.6,+15.8 ± 0.6
COCC(C)(C#N)OC>>CO.CO/C=C(/C)C#N,72.9 ± 0.6,+10.2 ± 0.6
COCC(C)(C#N)OC>>COCC1(C)[C]NCO1,80.8 ± 0.6,+28.4 ± 0.6
COCC(C)(C#N)OC>>COC1(C)COCC1=N,95.0 ± 0.6,-2.0 ± 0.6
COCC(C)(C#N)OC>>CCC(C#N)(CO)OC,113.0 ± 2.1,-10.6 ± 0.6
CC(=C=N)C#N.N=c1ocno1>>CC(C#N)(C#N)C1NOC(=N)O1,18.6 ± 0.8,-22.3 ± 0.8
CC(=C=N)C#N.N=c1ocno1>>C=C(C#N)C(=N)C1(N)OC=NO1,47.7 ± 0.8,-19.2 ± 0.9
CC(=C=N)C#N.N=c1ocno1>>CC(=C=NC(=N)O/C=N\O)C#N,59.3 ± 0.8,+1.4 ± 0.8